Isomers, calculated energies in kJ/mol (gas phase, electronic energies; best shapes found; ±3 kJ/mol)

isomer,energy
CC1C(CCl)=CN=C1O,0
Cn1cc(CCl)cc1O,9
CC1(O)C=C(CCl)C=N1,43
C=C(/C=N\C(C)=O)CCl,54
CC1=NC=C(CCl)C1O,58
CC(=O)/C=C(\C=N)CCl,80

---

isomer,energy
CS[SiH](C)C=C=CC=S,0
C#C[C@@H](C=S)[Si@H](C)SC,34
C=C1[C@@H](C=S)[Si@]1(C)SC,35
C=C1[C@@H](C=S)[Si@@]1(C)SC,36